Lowest calculated barriers found (gas phase, no zero-point energy; products apart)

Reactant: Oc1ns[nH]os1
Product: [O-]N/[S+]=N\C(O)=S
Barrier: 15 ± 1 kcal/mol
Reaction energy: +12 ± 1 kcal/mol

Reactant: Oc1ns[nH]os1
Product: O=c1[nH]s[nH]os1
Barrier: 42 ± 1 kcal/mol
Reaction energy: -1 ± 1 kcal/mol

Reactant: Oc1ns[nH]os1
Product: N#CO.S=[NH+]O[S-]
Barrier: 65 ± 1 kcal/mol
Reaction energy: +52 ± 2 kcal/mol

* * *

Reactant: CC(C=N)C(C)(C)C(C)(C)N
Product: C[C@@H]1[C@@H](N)NC(C)(C)C1(C)C
Barrier: 38 ± 1 kcal/mol
Reaction energy: -15 ± 1 kcal/mol

* * *

Reactant: NC(O)CC(Cl)=C=O
Product: [NH3+]C1CC(Cl)=C([O-])O1
Barrier: 38 ± 1 kcal/mol
Reaction energy: +16 ± 1 kcal/mol

Reactant: NC(O)CC(Cl)=C=O
Product: N.O=C=C(Cl)CC=O
Barrier: 42 ± 1 kcal/mol
Reaction energy: +11 ± 1 kcal/mol

Reactant: NC(O)CC(Cl)=C=O
Product: N[C@@H]1C[C@H](Cl)C(=O)O1
Barrier: 44 ± 1 kcal/mol
Reaction energy: -37 ± 1 kcal/mol

Reactant: NC(O)CC(Cl)=C=O
Product: C=C(Cl)C=O.NC=O
Barrier: 51 ± 1 kcal/mol
Reaction energy: -6 ± 1 kcal/mol

Reactant: NC(O)CC(Cl)=C=O
Product: N=CCC(Cl)=C=O.O
Barrier: 59 ± 1 kcal/mol
Reaction energy: +16 ± 1 kcal/mol

Reactant: NC(O)CC(Cl)=C=O
Product: C=C(Cl)C=O.N=CO
Barrier: 60 ± 1 kcal/mol
Reaction energy: +5 ± 1 kcal/mol